[1,2] hydrogen shift: 6 computed examples (gas phase, no zero-point energy; closed-shell steps only)

(barrier, reaction energy; kJ/mol)
C/N=C\C(C#N)=C\CBr → C=[NH+][CH-]/C(C#N)=C/CBr: 276 ± 3, 78 ± 3
NOCC1=C([C]O)C1 → NOCC1=C(C=O)C1: 151 ± 2, -199 ± 2
CC1CNN[SiH2]1 → CC1CN[NH2+][SiH-]1: 317 ± 2, 118 ± 2
C=C(C)C=C=C1NO1 → C=C(C)C=C=C1[N-][OH+]1: 227 ± 9, 147 ± 2
C=NNC(C)(C)OC → C=[NH+][N-]C(C)(C)OC: 297 ± 2, 74 ± 2
CC(=N)/C=N\O → CC(=N)[C]NO: 333 ± 2, 148 ± 2